Calculated reaction energies (gas phase, electronic energies; reactants and products apart; closed-shell steps only; machine-learned potential, ±0.7 kcal/mol)

From CC#CN(CC)C(C)(C)O

| product | reaction energy (kcal/mol) | kind |
|---|---|---|
| CC(C)=O.CC=C=NCC | -1 | loss of acetone |
| CC#CNCC.CC(C)=O | 11 | loss of acetone |
| C=C.CC=C=NC(C)(C)O | 10 | loss of ethylene |
| C=C(C)O.CC=C=NCC | 10 |  |
| C=C(C)N(C#CC)CC.O | 15 | loss of water |
| C.CC#CN(CC)C(C)=O | -5 | loss of methane |
| C/C=C1\CC(C)(O)N1CC | -18 |  |


From C=CC(OC#N)c1ccc(Cl)cc1

| product | reaction energy (kcal/mol) | kind |
|---|---|---|
| N#COC1(c2ccc(Cl)cc2)CC1 | 5 |  |
| N#CO[C@@H]1C2=C[C@H]3C[C@@H]1[C@@H]2C=C3Cl | 59 |  |
| C=C/C(OC#N)=C1/C=CC(Cl)=CC1 | 27 | hydrogen shift |


From C=C(C=O)NC.N=C1[C@H]2NS[C@@H]12

| product | reaction energy (kcal/mol) | kind |
|---|---|---|
| C/N=C(\C=O)C[C@]1(N)[C@@H]2SN[C@@H]21 | -30 | addition |
| C=C(NC)[C@H](O)/N=C1\[C@H]2NS[C@@H]12 | -10 | addition |


From CC1=C=NN(C)NCP1

| product | reaction energy (kcal/mol) | kind |
|---|---|---|
| CN1NCPC1(C)C#N | -50 | [1,3] shift of a group |
| CC1=PC[NH2+]N(C)N=[C-]1 | 35 | hydrogen shift |


From C=CC(Cl)OC#N

| product | reaction energy (kcal/mol) | kind |
|---|---|---|
| O=C=NC/C=C/Cl | -26 | [3,3] sigmatropic shift |
| O=C=NC/C=C\Cl | -27 | [3,3] sigmatropic shift |
| C=C=CCl.N=C=O | 3 | loss of isocyanic acid |
| O=C=N[C@@H]1C[C@H]1Cl | -19 |  |


From N#CC(=S)SN.N#CNC=O

| product | reaction energy (kcal/mol) | kind |
|---|---|---|
| N=C(N=C=NC=O)C(=S)SN | -2 | addition |
| N#CC(=S)SNC=O.N=C=N | 3 |  |